Computed reactions and barriers (electronic energies, gas phase; relative to separate molecules; products apart, ions in contact; closed-shell steps only)

C/[C:1](=N/[SH:2])[C:3](=O)[O:4][NH2:5]>>C[C:1]#[N+][S-:2].O=[C:3]=[O:4].[NH3:5]
broken C1–C3, S2–H6, O4–N5; formed N5–H6
ΔE = -134 ± 2 kJ/mol, barrier 204 ± 9 kJ/mol

CC/C=C(\Br)C(=[O:1])[NH:2]C>>CC/C=C(Br)/C([OH:1])=[N:2]\C
broken N2–H3; formed O1–H3
ΔE = 74 ± 3 kJ/mol, barrier 211 ± 3 kJ/mol

CNC(/C(Br)=C/[CH2:1]C)=[O:2]>>CN/C(=C(Br)/C=[CH:1]/C)[OH:2]
broken C1–H3; formed O2–H3
ΔE = 95 ± 3 kJ/mol, barrier 305 ± 3 kJ/mol

CC/[CH:1]=[C:2](\Br)C(=O)[NH:3]C>>CC[CH2:1][C:2]1(Br)C(=O)[N:3]1C
broken N3–H4; formed C1–H4, C2–N3
ΔE = 134 ± 3 kJ/mol, barrier 306 ± 3 kJ/mol

CC/C=[C:1](\Br)[C:2](=O)[NH:3]C>>CC/C=[CH:1]\Br.C[N:3]=[C:2]=O
broken C1–C2, N3–H4; formed C1–H4
ΔE = 90 ± 3 kJ/mol, barrier 334 ± 3 kJ/mol

CC/C=C(\Br)[C:1](=[O:2])[NH:3][CH3:4]>>CC/C=C(\Br)[C:1][OH:2].[NH:3]=[CH2:4]
broken C1–N3, C4–H5; formed O2–H5
ΔE = 360 ± 3 kJ/mol, barrier 427 ± 3 kJ/mol

C/C(=[C:1](/C)Br)[S:2][N:3](C)[OH:4]>>CC([CH:1](C)Br)=[S:2].C[N:3]=[O:4]
broken S2–N3, O4–H5; formed C1–H5
ΔE = 57 ± 3 kJ/mol, barrier 131 ± 3 kJ/mol

C/C(=[C:1](/C)Br)[S:2][N:3](O)[CH3:4]>>CC([CH:1](C)Br)=[S:2].O[N:3]=[CH2:4]
broken S2–N3, C4–H5; formed C1–H5
ΔE = 3 ± 3 kJ/mol, barrier 144 ± 3 kJ/mol

C/C(Br)=C(/C)S[N:1]([CH3:2])[OH:3]>>C/C(Br)=C(/C)S[N:1]=[CH2:2].[OH2:3]
broken N1–O3, C2–H4; formed O3–H4
ΔE = -100 ± 3 kJ/mol, barrier 204 ± 3 kJ/mol

CC#C[C:1](CCC)([NH2:2])[N:3](C)S>>CC#C[C:1](CCC)=[NH:2].C[NH:3]S
broken C1–N3, N2–H4; formed N3–H4
ΔE = 54 ± 3 kJ/mol, barrier 233 ± 3 kJ/mol

CC#[C:1][C:2](CCC)(N(C)S)[NH2:3]>>CC#[CH:1].CCC[C:2](N(C)S)=[NH:3]
broken C1–C2, N3–H4; formed C1–H4
ΔE = 47 ± 3 kJ/mol, barrier 250 ± 3 kJ/mol

CN(S)[C:2](N)(C#[C:1]C)[CH2:3][CH2:4]C>>CN(S)[C:2](N)=C=[CH:1]C.C[CH:4]=[CH2:3]
broken C2–C3, C4–H5; formed C1–H5
ΔE = 100 ± 3 kJ/mol, barrier 266 ± 3 kJ/mol

CN(S)C(C[CH2:4]C)([C:2]#[C:1]C)[NH2:3]>>CN(S)[C@]12C[C@@H:4](C)[C@@H:1](C)[C-:2]1[NH2+:3]2
broken C4–H5; formed C1–C4, C1–H5, C2–N3
ΔE = 136 ± 3 kJ/mol, barrier 305 ± 3 kJ/mol

BC[C@@](C)(F)[C@H:1]([OH:2])[F:3]>>BCC(C)(F)[CH:1]=[O:2].[FH:3]
broken C1–F3, O2–H4; formed F3–H4
ΔE = 55 ± 2 kJ/mol, barrier 198 ± 2 kJ/mol

B[CH2:1][C@:2](C)([C@H](O)F)[F:3]>>B/[CH:1]=[C:2](/C)C(O)F.[FH:3]
broken C1–H4, C2–F3; formed F3–H4
ΔE = 57 ± 2 kJ/mol, barrier 223 ± 2 kJ/mol

C[C@@](F)([CH2:2][BH2:1])[C@H:3](O)F>>CC(F)([CH3:2])[C:3](O)(F)[BH2:1]
broken B1–C2, C3–H4; formed B1–C3, C2–H4
ΔE = 24 ± 2 kJ/mol, barrier 320 ± 2 kJ/mol

BC[C@:1](C)(F)[C@H:2](F)[OH:3]>>BC[CH:1](C)F.F[CH:2]=[O:3]
broken C1–C2, O3–H4; formed C1–H4
ΔE = 46 ± 2 kJ/mol, barrier 379 ± 2 kJ/mol

CN=C=[CH:3]C.C[C:1]1([F:2])N=N1>>C[C:1]1=N[N-]1.C[N+]#C[CH:3](C)[F:2]
broken C1–F2; formed F2–C3
ΔE = 182 ± 9 kJ/mol, barrier 309 ± 9 kJ/mol

CN=C=C[CH3:3].C[C:1]1([F:2])N=N1>>CN=C=C[CH2:3][C:1]1(C)N=N1.[FH:2]
broken C1–F2, C3–H4; formed C1–C3, F2–H4
ΔE = -36 ± 3 kJ/mol, barrier 369 ± 3 kJ/mol

CO[CH:1]1[CH2:2]/C(=C\Br)S[S:3]1>>CO/[CH:1]=[CH:2]/C(=C\Br)S[SH:3]
broken C1–S3, C2–H4; formed S3–H4
ΔE = 51 ± 3 kJ/mol, barrier 235 ± 3 kJ/mol

C[O:1][CH:2]1C/C(=[CH:3]\Br)[S:4][S:5]1>>C[O:1][CH:3](Br)C(C[CH:2]=[S:5])=[S:4]
broken O1–C2, S4–S5; formed O1–C3
ΔE = 74 ± 3 kJ/mol, barrier 241 ± 3 kJ/mol

C[O:1][CH:2]1C/C(=C\Br)[S:3][S:4]1>>C[O:1][S:3]/C(=C/Br)C[CH:2]=[S:4]
broken O1–C2, S3–S4; formed O1–S3
ΔE = 129 ± 3 kJ/mol, barrier 298 ± 9 kJ/mol

CO[CH:1]1[CH2:2]/C(=C\Br)[S:3][S:4]1>>CO/[CH:1]=[CH:2]\C(=C/Br)[SH:3]=[S:4]
broken C1–S4, C2–H5; formed S3–H5
ΔE = 151 ± 3 kJ/mol, barrier 317 ± 3 kJ/mol

C[N+](=[CH2:1])[BH2-:2]C>>CN([CH3:1])[BH:2]C
broken B2–H3; formed C1–H3
ΔE = -133 ± 1 kJ/mol, barrier 122 ± 1 kJ/mol

C[N+:2](=[CH2:1])[BH2-:3]C>>C[NH+:2]1[CH2:1][BH-:3]1C
broken B3–H4; formed C1–B3, N2–H4
ΔE = -25 ± 1 kJ/mol, barrier 255 ± 2 kJ/mol

C=[N+]([CH3:1])[BH2-:2]C>>C=[N+]([CH2-:1])[BH:2]C.[H:3][H:4]
broken C1–H3, B2–H4; formed H3–H4
ΔE = 207 ± 2 kJ/mol, barrier 263 ± 2 kJ/mol

C=[N+:1]([CH3:2])[BH2-:3]C>>C=[N:1][BH:3]C.[CH4:2]
broken N1–C2, B3–H4; formed C2–H4
ΔE = -46 ± 1 kJ/mol, barrier 359 ± 2 kJ/mol

C=[N+](C)[BH2-:2][CH3:1]>>C=[N+](C)[BH-:2]=[CH2:1].[H:3][H:4]
broken C1–H3, B2–H4; formed H3–H4
ΔE = 162 ± 1 kJ/mol, barrier 370 ± 2 kJ/mol